Isomers by computed energy, kJ/mol (electronic energies, gas phase; best shapes found; from a machine-learned potential, ±1.8 kJ/mol)

CC(=O)CCC(=O)C(=O)CO  0
CC1=CCC(=O)C(O)(CO)O1  23
CC(=O)C/C=C(/O)C(=O)CO  41
C/C(O)=C/CC(=O)C(=O)CO  55
CC(=O)CCC(=O)C1(O)CO1  72